Computed reactions and barriers (electronic energies, gas phase; products apart; from a machine-learned potential, ±3 kJ/mol)

CC1=C(F)[N:1](C)[O:2][CH2:3][CH2:4]1 → CC(/C(F)=[N:1]/C)=[CH2:4].[O:2]=[CH2:3] (retro-[4+2] cycloaddition): broken N1–O2, C3–C4; energy change -59 kJ/mol; barrier 87 kJ/mol